Computed reactions, easiest found (gas phase, electronic energies; products apart; machine-learned potential, ±2 kJ/mol)

reactant: C#CCC(=O)NCS
product: C#CCC1(O)NCS1
barrier: 208 kJ/mol
reaction energy: 98 kJ/mol

reactant: C#CCC(=O)NCS
product: C#CCC(N)=O.C=S
barrier: 210 kJ/mol
reaction energy: 96 kJ/mol

reactant: C#CCC(=O)NCS
product: C=C=C.O=C=NCS
barrier: 251 kJ/mol
reaction energy: 88 kJ/mol

reactant: C#CCC(=O)NCS
product: C#CCC(=O)N=C.S
barrier: 255 kJ/mol
reaction energy: 136 kJ/mol